[3+2] cycloaddition, calculated (gas phase, electronic energies; relative to separate molecules; ±3 kJ/mol)

barrier, reaction energy in kJ/mol
O/C=C\Cl.O=[O+][O-] | O[C@@H]1OOO[C@@H]1Cl | 27 | -242
C=[N+](C)[O-].O/C=C\Br | CN1C[C@@H](Br)[C@@H](O)O1 | 69 | -136
O/C=C\c1ccccc1.O=[O+][O-] | O/C=C\C1=C[C@@H]2OOO[C@@H]2C=C1 | 53 | -95
CN=[N+]=[N-].O/C=C\c1cccs1 | CN1N=N[C@@H]2C=C(/C=C\O)S[C@@H]21 | 120 | -43
C#C/C=C\O.C=[N+](C)[O-] | CN1CC(/C=C\O)=CO1 | 78 | -178
C#[N+][O-].Nc1ccc(/C=C/O)cc1 | Nc1ccc([C@@H]2C=NO[C@H]2O)cc1 | 48 | -206
C#C/C=C/O.C#[N+][O-] | C#C[C@@H]1C=NO[C@H]1O | 56 | -188
C#[N+][O-].CC(=O)/C=C/O | CC1(/C=C/O)OC=NO1 | 78 | -128
CN=[N+]=[N-].O/C=C\c1cccs1 | CN1N=N[C@@H](O)[C@H]1c1cccs1 | 98 | -97
C=[O+][O-].O/C=C/c1ccccc1 | O/C=C/C1=CC=C[C@@H]2COO[C@H]12 | 30 | -145
C#[N+][O-].CC#C/C=C/O | Cc1cnoc1/C=C/O | 68 | -329